Easiest reactions found, calculated (gas phase, electronic energies; products apart; ±0.6 kcal/mol)

Start: CC1CNC(O)=C(S)[SiH2]1
* C[C@H]1CNC(=O)[C@H](S)[SiH2]1, Ea = 36 kcal/mol, ΔE = -9 kcal/mol
* C[C@H]1CNC(=O)[C@@H](S)[SiH2]1, Ea = 36 kcal/mol, ΔE = -9 kcal/mol
* CC1C[NH2+]C([O-])=C(S)[SiH2]1, Ea = 48 kcal/mol, ΔE = 23 kcal/mol  ([1,3] hydrogen shift)
* CC(CN)[SiH2]C(S)=C=O, Ea = 49 kcal/mol, ΔE = 17 kcal/mol
* CC1CN=C=C(S)[SiH2]1.O, Ea = 67 kcal/mol, ΔE = 48 kcal/mol  (loss of water)
* C=C(C)[SiH2]/C(S)=C(\N)O, Ea = 76 kcal/mol, ΔE = 12 kcal/mol